Calculated relative energies of isomers, kcal/mol (gas phase, electronic energies; best shapes found; from a machine-learned potential, ±0.7 kcal/mol)

CC(=O)NC[C@H](O)[C@@H](O)NC(C)=O  0.0
CC(=O)NC[C@@H]1O[C@@](C)(O)N[C@@H]1O  15.3
CC(=O)N[C@H](O)[C@@H](O)C/N=C(\C)O  18.1

---

CC(=O)C(C)(C)C(C)(N)F  0.0
C=C(C(C)(C)O)C(C)(N)F  12.0
CC(C)(O)[C@]1(C)N[C@@]1(C)F  24.9
CC(C)(O)[C@]1(C)N[C@]1(C)F  25.1